Ring closure (ring of 5): 6 computed examples (gas phase, electronic energies; closed-shell steps only; from a machine-learned potential)

barrier, reaction energy in kcal/mol
N#CC(/C=C(\N)CO)=C/F>>N#C[C-]1C=C(CO)[NH2+]C1F  38.4 ± 0.7  28.5 ± 0.7
CO/C=C(/c1ccco1)C1CC1>>CO[C@H]1C(C2CC2)=C2C=C[C@@H]1O2  82.0 ± 0.5  71.5 ± 0.5
C=C(O)C1=NC=C(C)C1=C>>CC1=C2CCC(O)=C2N=C1  31.7 ± 0.7  -16.5 ± 0.7
B/C=C1/CNC1=C(C)C>>CC1(C)[BH2-]C=C2C[NH+]=C21  19.8 ± 0.6  13.1 ± 0.6
COC(C#CNC=S)CS>>COC(CS)c1[c-][nH+]cs1  10.5 ± 0.7  -3.9 ± 0.7
F/C(=C\c1ccco1)C1CC1>>F[C@]1(C2CC2)C=C2C=C[C@H]1O2  115.7 ± 2.1  76.5 ± 0.8